Isomers, calculated energies in kJ/mol (electronic energies, gas phase; best shapes found)

isomer,energy
O/N=C1/OCC1Br,0
[O-][N+]1=COCC1Br,1 ± 2
O=N[C@H]1O[C@H]1CBr,80 ± 2
O=N[C@H]1OC[C@H]1Br,84 ± 2
O=N[C@H](Br)[C@@H]1CO1,98 ± 2
O=[N+]=CC(Br)C[O-],219 ± 9

---

isomer,energy
COC1=CC[SiH2]O1,0
COC1C=C[SiH2]O1,5 ± 2
COC(=O)/C=C\[SiH3],78 ± 2
CO/C(O)=C/C=[SiH2],249 ± 2
COC(O)=C=C[SiH3],260 ± 2

---

isomer,energy
C=C[Si@H](O)[C@@H](OC)SOC,0
COSC(OC)[Si]1(O)CC1,39 ± 3
CC[Si](=O)C(OC)SOC,40 ± 3

---

isomer,energy
CC(=S)CC(F)C(=O)Cl,0
C=C(C)SC(=O)C(F)Cl,24 ± 3
C=C(C)SC(F)C(=O)Cl,30 ± 3
C=C(C)SC(F)(Cl)C=O,74 ± 3
C=C(C)S[C@]1(Cl)O[C@H]1F,135 ± 3